Lowest calculated barriers found (electronic energies, gas phase; closed-shell steps only)

{
  "reactant": "CC(=O)N[C@H]1[C@@H]2[C@@H]([SiH3])[C@H]12",
  "reactions_kcal_mol": [
    {
      "product": "C/C(O)=N\\[C@H]1[C@@H]2[C@@H]([SiH3])[C@H]12",
      "barrier": 41.9,
      "reaction_energy": 8.6,
      "error": 0.6,
      "type": "[1,3] hydrogen shift"
    }
  ]
}

{
  "reactant": "C[C@@H]1[C@H]2[C@@H](c3ccccc3)[C@@H]12",
  "reactions_kcal_mol": [
    {
      "product": "CC1=CC1/C=C1/C=CC=CC1",
      "barrier": 67.9,
      "reaction_energy": 34.2,
      "error": 0.4
    }
  ]
}

{
  "reactant": "N#CC1[C@H]2C[C@H]12",
  "reactions_kcal_mol": [
    {
      "product": "C=C/C=C\\C#N",
      "barrier": 54.1,
      "reaction_energy": -28.9,
      "error": 2.0
    },
    {
      "product": "N#CC1=CCC1",
      "barrier": 66.6,
      "reaction_energy": -18.2,
      "error": 0.4
    }
  ]
}

{
  "reactant": "CN(C)[C@H]1[C@H]2C[C@H]21",
  "reactions_kcal_mol": [
    {
      "product": "C=C/C=C/N(C)C",
      "barrier": 43.4,
      "reaction_energy": -30.4,
      "error": 0.5
    }
  ]
}

{
  "reactant": "C=C(C)[C@@H]1[C@H]2[C@@H]1[C@@H]2C(C)(C)C",
  "reactions_kcal_mol": [
    {
      "product": "C=C(C)/C=C\\C=C\\C(C)(C)C",
      "barrier": 52.4,
      "reaction_energy": -28.6,
      "error": 0.4
    }
  ]
}

{
  "reactant": "C=CC[C@@H]1[C@H]2[C@H](C(C)=O)[C@@H]12",
  "reactions_kcal_mol": [
    {
      "product": "C=CCC1C=C1/C=C(/C)O",
      "barrier": 66.6,
      "reaction_energy": 9.3,
      "error": 0.5
    },
    {
      "product": "C=CCC1C=C(C(C)=O)C1",
      "barrier": 66.6,
      "reaction_energy": -18.2,
      "error": 0.4
    },
    {
      "product": "C=CC[C@H]1[C@@H]2/C(=C(/C)O)[C@H]12",
      "barrier": 76.7,
      "reaction_energy": 19.2,
      "error": 0.4,
      "type": "[1,3] hydrogen shift"
    }
  ]
}

{
  "reactant": "C=C(C)[C@H]1[C@H]2[C@@H]1[C@H]2C(C)(C)C",
  "reactions_kcal_mol": [
    {
      "product": "C=C(C)C1=CC(C(C)(C)C)C1",
      "barrier": 56.3,
      "reaction_energy": -25.6,
      "error": 0.5
    },
    {
      "product": "C=C(C)C1C=C(C(C)(C)C)C1",
      "barrier": 58.9,
      "reaction_energy": -22.4,
      "error": 0.5
    },
    {
      "product": "CC(C)=CC1=CC1C(C)(C)C",
      "barrier": 87.1,
      "reaction_energy": -2.9,
      "error": 2.0
    }
  ]
}

{
  "reactant": "C=CC[C@H]1[C@@H]2[C@H]([SiH3])[C@H]12",
  "reactions_kcal_mol": [
    {
      "product": "C=CC[C@H]1C[C@@H]2[SiH2][C@H]12",
      "barrier": 62.4,
      "reaction_energy": -10.3,
      "error": 0.6
    },
    {
      "product": "C=CC[C@H]1[C@@H]2C[SiH2][C@H]12",
      "barrier": 65.6,
      "reaction_energy": -26.8,
      "error": 0.6
    }
  ]
}